Easiest reactions found, calculated (gas phase, no zero-point energy; relative to separate molecules; ±2 kcal/mol)

reaction, barrier, reaction energy (kcal/mol)
C=CC1=CNO1.CSCCN=S >> CSCCN1CC=C2ONC2S1  -1.1  -41.9